Calculated reaction path (gas phase, no zero-point energy; from a machine-learned potential, ±3 kJ/mol)

CC(C)CC(=O)OO[N+](=O)[O-] → CC(C)C=C=O.O=[N+]([O-])OO

Reactant (Å):
C -0.37 -0.31 -0.49
C 0.92 0.46 -0.50
O 1.80 0.45 0.29
O 0.96 1.22 -1.68
O 2.15 1.96 -1.75
N 3.23 1.07 -2.23
O 4.25 1.68 -2.31
O 2.94 -0.06 -2.46
C -0.82 -0.68 0.92
C -1.19 0.57 1.71
C -1.99 -1.64 0.85
H -0.18 -1.21 -1.08
H -1.14 0.26 -1.02
H 0.02 -1.17 1.42
H -1.49 0.31 2.72
H -2.02 1.09 1.23
H -0.35 1.26 1.79
H -2.83 -1.18 0.34
H -2.32 -1.92 1.85
H -1.72 -2.55 0.31

Transition state (Å), 305 kJ/mol above it:
C -0.16 0.40 -0.08
C 0.79 1.32 0.24
O 1.67 1.83 0.79
O 0.91 1.92 -1.83
O 2.20 1.69 -2.28
N 2.50 0.38 -2.35
O 3.54 0.07 -2.83
O 1.65 -0.48 -1.90
C -0.65 -0.52 1.03
C -1.68 0.17 1.92
C -1.23 -1.78 0.41
H 0.91 -0.03 -1.20
H -0.84 0.68 -0.87
H 0.21 -0.80 1.65
H -2.02 -0.50 2.71
H -2.54 0.48 1.33
H -1.26 1.06 2.39
H -2.08 -1.54 -0.23
H -1.58 -2.46 1.18
H -0.49 -2.31 -0.19

Product (Å), at +133 kJ/mol:
C -0.14 1.02 0.26
C 1.14 1.31 0.35
O 2.28 1.53 0.41
O 0.59 -0.15 -2.55
O 1.89 0.38 -2.62
N 2.81 -0.48 -1.85
O 3.94 -0.15 -2.03
O 2.31 -1.33 -1.17
C -0.74 -0.16 1.01
C -1.73 0.33 2.06
C -1.40 -1.15 0.05
H 0.27 0.20 -1.70
H -0.78 1.75 -0.21
H 0.08 -0.68 1.52
H -2.15 -0.51 2.61
H -2.56 0.86 1.57
H -1.26 1.02 2.76
H -2.18 -0.65 -0.53
H -1.86 -1.96 0.60
H -0.67 -1.57 -0.64

Changing bonds at start, saddle and product (Å; atoms numbered as listed): C1–H12 1.09, 1.60, 2.16; C2–O4 1.40, 2.16, 3.30; O4–H12 2.75, 2.05, 0.98


CNC(N=O)C(F)=S → C=N.O/N=C\C(F)=S

Reactant (Å):
C -0.31 1.75 0.16
N 0.37 0.50 0.49
C -0.29 -0.65 0.01
N -0.21 -0.89 -1.55
O 0.62 -0.19 -2.05
C 0.29 -1.92 0.58
F 1.63 -1.84 0.58
S -0.49 -3.23 1.05
H -1.30 1.74 0.61
H 0.25 2.58 0.60
H -0.42 1.94 -0.91
H 1.33 0.52 0.19
H -1.35 -0.63 0.21

Transition state (Å), 195 kJ/mol above it:
C -0.13 1.71 0.00
N -0.09 0.58 0.78
C -0.54 -0.69 0.18
N -0.74 -0.56 -1.26
O 0.27 0.10 -1.79
C 0.45 -1.78 0.44
F 1.69 -1.41 0.08
S 0.15 -3.24 1.01
H -1.07 1.88 -0.52
H 0.43 2.55 0.38
H 0.42 1.02 -1.22
H 0.78 0.49 1.29
H -1.50 -0.98 0.60

Product (Å), at +1 kJ/mol:
C -0.07 2.10 0.69
N 0.76 1.14 0.65
C -0.85 -1.51 -0.73
N -0.87 -0.66 -1.70
O 0.19 0.17 -1.87
C 0.21 -1.83 0.23
F 1.44 -1.60 -0.23
S -0.03 -2.46 1.69
H -0.72 2.25 -0.16
H -0.17 2.78 1.54
H 0.68 0.26 -1.03
H 1.32 1.09 1.50
H -1.77 -2.07 -0.61

Changing bonds at start, saddle and product (Å; atoms numbered as listed): C1–H11 1.09, 1.50, 2.63; N2–C3 1.41, 1.48, 3.39; O5–H11 2.63, 1.09, 0.98